Loss of ammonia, calculated (gas phase, no zero-point energy; closed-shell steps only; ±0.6 kcal/mol)

barrier in kcal/mol
NS/C(O[SiH3])=C1/CN1 → N.[SiH3]OC(=S)C1=NC1: 32.3
CC(C)[C@]1(F)C[C@@H](Cl)[C@]1(N)O → CC(C)[C@]1(F)C[C@@H](Cl)C1=O.N: 37.2
NC(N)NC=S → N.N/C=N/C=S: 44.7
CC(=N)C(=C(C)C)C(N)N → CC(=N)C(C=N)=C(C)C.N: 51.7
CN/C(N)=N/C(C)C → CN=C=NC(C)C.N: 56.2
NS(=O)(=O)CC1CO1 → N.O=S(=O)=CC1CO1: 64.8
NS(=O)(=O)CC1CC1 → N.O=S(=O)=CC1CC1: 67.2
CCOC(C)(N)C(=O)Cl → C=C(OCC)C(=O)Cl.N: 72.5
CC(C)(N)N(N)CCl → CC(C)(N)/N=C/Cl.N: 78.0
C=C(N)C1=C(C(C)C)C1 → C=C=C1C=C1C(C)C.N: 90.6